Calculated reactions, lowest barriers found (electronic energies, gas phase; products apart; ±3 kJ/mol)

CC1OC(S)=C=C(Cl)O1

| product | reaction energy (kJ/mol) | barrier (kJ/mol) | kind |
|---|---|---|---|
| CC1OC(=S)C=C(Cl)O1 | -219 | 53 | [1,3] hydrogen shift |
| CC=O.O=C(Cl)C#CS | -47 | 78 | retro-[4+2] cycloaddition |
| CC=O.O=C(S)C#CCl | -16 | 112 | retro-[4+2] cycloaddition |